Computed barriers and reaction energies (gas phase, no zero-point energy; products apart; closed-shell steps only; machine-learned potential)

reactant: F[C@H](Cl)[C@H]1C[CH2:4][S:3][CH2:2]C1=[CH2:1]
product: F[C@H](Cl)[C@@H](C[CH:4]=[S:3])C([CH3:1])=[CH2:2]
bonds: broken C2–S3, C4–H5; formed C1–H5
barrier: 222 ± 3 kJ/mol
reaction energy: +73 ± 3 kJ/mol

reactant: C=C1CSCC[C@H:1]1[C@@H:2](F)[Cl:3]
product: C=C1CSCC/[C:1]1=[CH:2]/F.[ClH:3]
bonds: broken C1–H4, C2–Cl3; formed Cl3–H4
barrier: 243 ± 3 kJ/mol
reaction energy: +74 ± 3 kJ/mol

reactant: C=C1C[S:1][CH2:2][CH2:3][C@H]1[C@@H](F)Cl
product: C=C(C[SH:1])[C@H]([C@@H](F)Cl)[CH:3]=[CH2:2]
bonds: broken S1–C2, C3–H4; formed S1–H4
barrier: 335 ± 9 kJ/mol
reaction energy: +95 ± 3 kJ/mol

reactant: F[C@@H](Cl)[C@@H:3]1CCSC[C:2]1=[CH2:1]
product: FC(Cl)[CH2:3]CCSC[C:2]#[CH:1]
bonds: broken C1–H4, C2–C3; formed C3–H4
barrier: 479 ± 9 kJ/mol
reaction energy: +141 ± 3 kJ/mol

reactant: C/C=[C:1](\C(C)=[S:2])[CH:3](N)[OH:4]
product: CC=[C:1]=C(C)[SH:2].N[CH:3]=[O:4]
bonds: broken C1–C3, O4–H5; formed S2–H5
barrier: 158 ± 3 kJ/mol
reaction energy: +67 ± 3 kJ/mol

reactant: C/C=C(\C(C)=S)[CH:1]([NH2:2])[OH:3]
product: C/C=C(\C(C)=S)[CH:1]=[O:3].[NH3:2]
bonds: broken C1–N2, O3–H4; formed N2–H4
barrier: 165 ± 3 kJ/mol
reaction energy: +31 ± 3 kJ/mol

reactant: C/C=C(\C(C)=S)[CH:1]([NH2:2])[OH:3]
product: C/C=C(\C(C)=S)[CH:1]=[NH:2].[OH2:3]
bonds: broken C1–O3, N2–H4; formed O3–H4
barrier: 212 ± 3 kJ/mol
reaction energy: +43 ± 3 kJ/mol

reactant: CS[c:2]1nc[cH:1]c(C(C)[CH3:3])n1
product: CS[C@H:2]1N=C[C@H:1]2C(=N1)[C@@H](C)[CH2:3]2
bonds: broken C3–H4; formed C1–C3, C2–H4
barrier: 485 ± 3 kJ/mol
reaction energy: +180 ± 3 kJ/mol

reactant: CC(C)c1ccn[c:1]([S:2][CH3:3])n1
product: CC(C)c1ccn[cH:1]n1.[S:2]=[CH2:3]
bonds: broken C1–S2, C3–H4; formed C1–H4
barrier: 513 ± 3 kJ/mol
reaction energy: +132 ± 3 kJ/mol